Easiest reactions found, calculated (gas phase, no zero-point energy; products apart; ±3 kJ/mol)

CC[C@@]12C[C@]1(F)S2

| product | barrier (kJ/mol) | reaction energy (kJ/mol) | kind |
|---|---|---|---|
| C=C(CC)C(F)=S | 102 | -160 |  |
| C=C(F)C(=S)CC | 108 | -135 |  |

CC(=N)C(N)(F)C(C)C

| product | barrier (kJ/mol) | reaction energy (kJ/mol) | kind |
|---|---|---|---|
| CC(=N)C(N)=C(C)C.F | 179 | 70 | loss of hydrogen fluoride |
| CC(=N)C(=N)C(C)C.F | 185 | 66 | loss of hydrogen fluoride |
| CC(=N)C([NH3+])(F)[C-](C)C | 318 | 297 | [1,3] hydrogen shift |
| CC(=N)C(=N)F.CCC | 439 | 80 |  |
| C.CC(C)C(N)(F)C#N | 440 | 39 | loss of methane |

CC1=CPC=C=C1F

| product | barrier (kJ/mol) | reaction energy (kJ/mol) | kind |
|---|---|---|---|
| C#C/C(F)=C(/C)C=P | 61 | -7 | ring opening |
| CC1=C(F)C2=CPC21 | 193 | 70 | ring closure (ring of 4) |
| CC1=C(F)C#CPC1 | 210 | 48 | [1,5] hydrogen shift |